Calculated relative energies of isomers, kJ/mol (gas phase, no zero-point energy; best shapes found; from a machine-learned potential, ±3 kJ/mol)

CC(C)C(=O)OCC(=O)S  0
CC(C)C(=O)OCC(O)=S  8
CC(C)C(=O)OC(=S)CO  65
CC(C)C1OCC(=O)SO1  119